Easiest reactions found, calculated (gas phase, electronic energies; products apart; closed-shell steps only)

From C=CC(C)=C=C(S)CO
→ CC1=CC/C1=C(/S)CO: activation energy 36.0 ± 0.6 kcal/mol, reaction energy -6.1 ± 0.6 kcal/mol  (ring closure (ring of 4))
→ C=C/C(C)=C\C(=S)CO: activation energy 44.7 ± 0.6 kcal/mol, reaction energy -16.3 ± 0.6 kcal/mol  ([1,3] hydrogen shift)
→ C/C(C#CCO)=C/CS: activation energy 48.1 ± 0.6 kcal/mol, reaction energy +2.0 ± 0.6 kcal/mol  ([1,5] shift of a group)
→ C=CC(C)C#CS.C=O: activation energy 51.0 ± 0.7 kcal/mol, reaction energy +27.5 ± 0.6 kcal/mol  (loss of formaldehyde)

---

From COC/C(N)=C(/N)O
→ C=C(N)C(N)=O.CO: activation energy 24.2 ± 0.6 kcal/mol, reaction energy -10.0 ± 0.6 kcal/mol  (loss of methanol)
→ COC/C(N)=C(/[NH3+])[O-]: activation energy 41.3 ± 0.6 kcal/mol, reaction energy +19.3 ± 0.6 kcal/mol  ([1,3] hydrogen shift)
→ COCC(N)C(N)=O: activation energy 47.5 ± 0.6 kcal/mol, reaction energy -22.1 ± 0.6 kcal/mol  ([1,3] hydrogen shift)
→ C=C(N)C(N)O.C=O: activation energy 54.2 ± 0.6 kcal/mol, reaction energy +12.1 ± 0.6 kcal/mol  (loss of formaldehyde)
→ CO/C=C(/N)C(N)=O.[H][H]: activation energy 56.2 ± 0.6 kcal/mol, reaction energy +9.7 ± 0.6 kcal/mol  (loss of hydrogen)
→ COCC(N)=C=N.O: activation energy 69.9 ± 0.6 kcal/mol, reaction energy +30.2 ± 0.6 kcal/mol  (loss of water)

---

From C=C(NC)NN
→ C=C([N-]N)[NH2+]C: activation energy 50.8 ± 0.4 kcal/mol, reaction energy +38.8 ± 0.5 kcal/mol  ([1,3] hydrogen shift)
→ CN/C(C)=N\N: activation energy 54.0 ± 0.4 kcal/mol, reaction energy -6.0 ± 0.4 kcal/mol  ([1,3] hydrogen shift)
→ C/N=C(/C)NN: activation energy 54.7 ± 0.4 kcal/mol, reaction energy -6.1 ± 0.4 kcal/mol  ([1,3] hydrogen shift)
→ CNC1(C)NN1: activation energy 64.4 ± 0.4 kcal/mol, reaction energy +7.3 ± 0.4 kcal/mol
→ C=C=NN.CN: activation energy 66.4 ± 0.5 kcal/mol, reaction energy +30.2 ± 0.4 kcal/mol  (loss of methylamine)

---

From C[C@H]1[C@@H](C)[C@@]12C=N2
→ [C-]#[N+][C@@H]1[C@@H](C)[C@H]1C: activation energy 44.6 ± 0.5 kcal/mol, reaction energy -31.3 ± 0.5 kcal/mol
→ C=CC(C)C1=NC1: activation energy 48.4 ± 0.5 kcal/mol, reaction energy -18.6 ± 0.5 kcal/mol
→ C=CC(C)C1=CN1: activation energy 58.4 ± 0.5 kcal/mol, reaction energy +15.4 ± 0.6 kcal/mol

---

From CC([SiH3])OCP(C)C
→ CC[SiH2]OCP(C)C: activation energy 56.7 ± 0.6 kcal/mol, reaction energy -41.4 ± 0.6 kcal/mol
→ C=C[SiH3].CP(C)CO: activation energy 63.7 ± 0.6 kcal/mol, reaction energy +14.1 ± 0.6 kcal/mol
→ C/C=[O+]/[CH-]P(C)C.[SiH4]: activation energy 69.8 ± 0.6 kcal/mol, reaction energy +68.4 ± 0.6 kcal/mol
→ CP(C)COCC[SiH3]: activation energy 118.9 ± 0.6 kcal/mol, reaction energy -4.3 ± 0.6 kcal/mol

---

From CC#CC(=O)C/C(C)=C/S
→ C=C=C=C([O-])CC(C)C=[SH+]: activation energy 70.3 ± 2.1 kcal/mol, reaction energy +55.4 ± 2.1 kcal/mol  ([1,6] hydrogen shift)
→ C=C1C[C@H](C#CC)O[C@H]1S: activation energy 80.5 ± 2.1 kcal/mol, reaction energy +6.0 ± 0.7 kcal/mol